Computed reactant, transition state and product (electronic energies, gas phase; machine-learned potential, ±3 kJ/mol)

CCCOC(Br)=C=NN → C=CC.N/N=C/C(=O)Br (loss of propene)

Start (Å)
C -1.25 -1.30 -0.48
C -0.38 -0.58 -1.50
C 1.11 -0.86 -1.38
O 1.81 0.09 -0.55
C 1.44 0.13 0.75
Br 1.82 -1.41 1.80
C 0.88 1.17 1.32
N 0.54 2.20 1.90
N -0.81 2.43 2.16
H -1.00 -1.02 0.54
H -2.31 -1.07 -0.65
H -1.13 -2.38 -0.57
H -0.69 -0.88 -2.51
H -0.52 0.50 -1.45
H 1.29 -1.87 -0.99
H 1.61 -0.76 -2.34
H -0.95 3.43 2.21
H -1.41 2.01 1.47

Saddle point (Å), 140 kJ/mol above the start
C -1.21 -1.55 -0.31
C -0.27 -0.61 -1.05
C 1.03 -1.07 -1.35
O 2.29 0.00 -0.24
C 1.75 0.34 0.83
Br 1.91 -0.86 2.37
C 0.63 1.16 0.88
N 0.19 2.25 1.32
N -1.16 2.51 1.21
H -0.69 -2.04 0.52
H -2.06 -1.01 0.10
H -1.60 -2.33 -0.97
H -0.73 -0.03 -1.84
H -0.06 0.26 -0.18
H 1.39 -1.99 -0.91
H 1.54 -0.72 -2.23
H -1.29 3.51 1.15
H -1.59 2.04 0.42

Product (Å), -112 kJ/mol from the start
C -1.36 -1.56 -0.07
C -0.79 -1.12 -1.37
C 0.48 -1.28 -1.74
O 3.03 0.26 0.08
C 2.16 0.49 0.86
Br 2.28 -0.13 2.70
C 0.94 1.24 0.52
N 0.04 1.48 1.41
N -1.08 2.10 0.99
H -0.59 -2.04 0.55
H -1.77 -0.72 0.49
H -2.16 -2.28 -0.22
H -1.47 -0.63 -2.06
H 0.86 1.54 -0.52
H 1.20 -1.76 -1.09
H 0.84 -0.94 -2.70
H -1.55 2.56 1.75
H -1.02 2.63 0.14

Bond lengths, start to saddle to product (Å; atoms in order): C2–H14 1.09, 1.25, 3.24; C3–O4 1.44, 1.99, 3.49; C7–H14 3.17, 1.55, 1.09